Calculated relative energies of isomers, eV (gas phase, no zero-point energy; best shapes found; from a machine-learned potential)

Cl[C@H]1C=CC2=CC=C[C@@H]21  0.00
Cl[C@H]1C=C[C@@H]2C=CC=C21  0.16 ± 0.03
ClC1=CC=C2CC=CC12  0.16 ± 0.03
Cl[C@H]1[C@H]2C=C3C=C[C@H]2[C@@H]31  2.98 ± 0.03

CC[C@@H]1[C@@H](C)CO[C@@H]1C  0.00
CCC(C)(C)C(C)C=O  0.03 ± 0.02
CC[C@]1(C)COC[C@@H]1C  0.12 ± 0.02
C=C(C)C(C)(CC)CO  0.48 ± 0.02

CC1=C[C@H]2CC[C@@H](O1)S2  0.00
CC(=O)/C=C\CCC=S  0.77 ± 0.03
C=C=C[C@H]1CC[C@@H](O)S1  1.14 ± 0.03
CC1=CC([S-])CCC=[O+]1  2.67 ± 0.03

CCOC(=O)CC(C)=O  0.00
C=C(O)CC(=O)OCC  0.38 ± 0.02
C=C(O)/C=C(\O)OCC  1.25 ± 0.02
CCOC1(O)CC(=O)C1  1.26 ± 0.02

N=C(N)CCS  0.00
NC(N)=CCS  0.37 ± 0.02
NC1(N)CCS1  0.39 ± 0.02
NC1CCSN1  0.39 ± 0.02

C/C=C(\C(=N)OCC)C(N)S  0.00
C/C=C(/C(=N)OCC)C(N)S  0.14 ± 0.03
C=C/C(=C(\N)OCC)C(N)S  0.52 ± 0.03
C=C/C(=C(\N)OCC)C([NH3+])[S-]  1.24 ± 0.03